Calculated reactions, lowest barriers found (gas phase, electronic energies; relative to separate molecules; products apart, ions in contact; closed-shell steps only; machine-learned potential)

Reactions of C[C@]12N[C@H]1CNO2
- CC(=O)NC1CN1: barrier 44.0 ± 2.1 kcal/mol, reaction energy -46.9 ± 0.5 kcal/mol
- CC1=NC1CNO: barrier 62.0 ± 0.5 kcal/mol, reaction energy 15.5 ± 0.5 kcal/mol
- CC1=NCCNO1: barrier 65.5 ± 0.5 kcal/mol, reaction energy -20.6 ± 0.5 kcal/mol
- CC1(N)C=CNO1: barrier 69.6 ± 0.5 kcal/mol, reaction energy -15.7 ± 0.5 kcal/mol
- CC1N=CCNO1: barrier 69.9 ± 0.5 kcal/mol, reaction energy -12.1 ± 0.5 kcal/mol
- C=C1NC1CNO: barrier 79.6 ± 0.5 kcal/mol, reaction energy 24.0 ± 0.5 kcal/mol

Reactions of CC(O)/C(OCCl)=C(/F)P
- CC(O)C(=C=P)OCCl.F: barrier 61.9 ± 0.7 kcal/mol, reaction energy 16.7 ± 0.7 kcal/mol
- C[C@H](O)[C@@H](OCCl)C(F)=P: barrier 63.7 ± 0.7 kcal/mol, reaction energy -3.7 ± 0.7 kcal/mol
- C[C@H]1O[C@]1(OCCl)[C@@H](F)P: barrier 67.1 ± 0.7 kcal/mol, reaction energy 7.3 ± 0.7 kcal/mol
- C.O/C=C(\OCCl)C(F)=P: barrier 68.8 ± 0.7 kcal/mol, reaction energy 12.0 ± 0.7 kcal/mol
- C.O/C=C(/OCCl)C(F)=P: barrier 76.1 ± 0.7 kcal/mol, reaction energy 18.4 ± 0.7 kcal/mol
- CC=O.F/C(P)=C\OCCl: barrier 88.3 ± 0.7 kcal/mol, reaction energy 17.7 ± 0.7 kcal/mol

Reactions of C=C=C(C)SCOO
- C=C1OC[S+]=C1C.[OH-]: barrier 37.8 ± 0.6 kcal/mol, reaction energy -6.3 ± 2.1 kcal/mol
- CC#CC.OOC=S: barrier 39.8 ± 0.6 kcal/mol, reaction energy 7.0 ± 0.6 kcal/mol
- C=C(O)C(C)=S.C=O: barrier 43.1 ± 2.1 kcal/mol, reaction energy -64.6 ± 0.6 kcal/mol

Reactions of CC/N=C/S
- CCNC=S: barrier 27.9 ± 0.4 kcal/mol, reaction energy -11.5 ± 0.3 kcal/mol
- C=C.N=CS: barrier 71.2 ± 0.4 kcal/mol, reaction energy 22.8 ± 0.3 kcal/mol

Reactions of COCP(C)C(=O)OP
- COCP(C)C1(O)OP1: barrier 58.7 ± 0.6 kcal/mol, reaction energy 26.9 ± 0.6 kcal/mol
- CP1COCC1(O)OP: barrier 89.9 ± 0.6 kcal/mol, reaction energy 7.0 ± 0.6 kcal/mol

Reactions of C=C1NN1CC#CC(C)C
- CC(C)C#CCN1CC1=N: barrier 25.5 ± 2.1 kcal/mol, reaction energy -20.6 ± 0.7 kcal/mol
- C=C=C(C(C)C)[NH+]1[N-]C1=C: barrier 39.4 ± 0.7 kcal/mol, reaction energy 17.1 ± 0.7 kcal/mol
- C=C1[N-][NH+]1CC#CC(C)C: barrier 43.3 ± 0.7 kcal/mol, reaction energy 15.2 ± 0.7 kcal/mol
- CC(C)C#CCN1C2CN21: barrier 73.5 ± 0.7 kcal/mol, reaction energy 11.9 ± 0.7 kcal/mol

Reactions of NCC(C#CCCO)CCO
- C=CC#CC(CN)CCO.O: barrier 72.5 ± 0.8 kcal/mol, reaction energy 11.2 ± 0.8 kcal/mol
- NCC1C=C(CCO)OCC1: barrier 82.2 ± 0.8 kcal/mol, reaction energy -29.9 ± 0.8 kcal/mol
- NCC(/C=C1\CCO1)CCO: barrier 82.6 ± 0.8 kcal/mol, reaction energy -4.9 ± 0.8 kcal/mol
- C=O.CC#CC(CN)CCO: barrier 93.5 ± 0.8 kcal/mol, reaction energy 19.9 ± 0.8 kcal/mol

Reactions of C=C1SC(C)S1.OCCP
- C[C@@H]1S[C@@](C)(OCCP)S1: barrier 47.4 ± 0.7 kcal/mol, reaction energy -17.2 ± 0.7 kcal/mol
- C[C@@H]1S[C@H](COCCP)S1: barrier 63.4 ± 0.7 kcal/mol, reaction energy -11.4 ± 0.7 kcal/mol
- C[C@@H]1S[C@@H](COCCP)S1: barrier 65.4 ± 0.7 kcal/mol, reaction energy -10.8 ± 0.7 kcal/mol

Reactions of CC(=S)C(F)C/C=N\O
- C[C@H]1S[C@H](N=O)C[C@@H]1F: barrier 36.6 ± 0.6 kcal/mol, reaction energy -0.3 ± 0.6 kcal/mol
- CC(=S)C(F)C[C]NO: barrier 79.6 ± 0.7 kcal/mol, reaction energy 38.7 ± 0.6 kcal/mol

Reactions of N=C(F)[C@H]1C[C@]1(O)S
- N/C(F)=C\CC(=O)S: barrier 12.1 ± 0.6 kcal/mol, reaction energy -18.8 ± 0.6 kcal/mol
- N=C(F)CCC(=O)S: barrier 44.8 ± 2.1 kcal/mol, reaction energy -26.8 ± 0.6 kcal/mol
- F.N#C[C@H]1C[C@]1(O)S: barrier 52.0 ± 0.6 kcal/mol, reaction energy 4.4 ± 0.6 kcal/mol
- CC(C(=N)F)C(O)=S: barrier 53.1 ± 0.6 kcal/mol, reaction energy -23.2 ± 0.6 kcal/mol
- N=C(F)C1CC1=O.S: barrier 59.0 ± 0.6 kcal/mol, reaction energy 24.1 ± 0.6 kcal/mol

Reactions of OC/N=C(/F)Br.PC(S)/C=C/Br
- O/C=N/[C@](F)(Br)[C@@H](Br)C[C@@H](P)S: barrier 31.0 ± 0.9 kcal/mol, reaction energy -38.9 ± 0.8 kcal/mol
- O/C=N/[C@](F)(Br)[C@@H](CBr)[C@@H](P)S: barrier 36.5 ± 0.9 kcal/mol, reaction energy -36.3 ± 0.8 kcal/mol

Reactions of C=C1C(=S)OCC1(F)SC
- C=S.CC1=C(F)COC1=S: barrier 38.6 ± 0.7 kcal/mol, reaction energy 20.9 ± 0.7 kcal/mol
- CSC1(F)COC2=C1CS2: barrier 46.5 ± 0.7 kcal/mol, reaction energy 26.4 ± 0.7 kcal/mol
- C=C1C(=S)OC=C1SC.F: barrier 53.9 ± 0.7 kcal/mol, reaction energy 6.3 ± 0.7 kcal/mol
- CSC(F)(C=O)C(C)=C=S: barrier 89.9 ± 2.1 kcal/mol, reaction energy 17.1 ± 0.7 kcal/mol